Calculated relative energies of isomers, eV (electronic energies, gas phase; best shapes found; machine-learned potential)

| isomer | energy |
|---|---|
| CNB(C)C(C)=C=O | 0.00 |
| CNB(C)C#COC | 1.72 ± 0.02 |
| C=[O+]/[C-]=C/B(C)NC | 3.93 ± 0.02 |

| isomer | energy |
|---|---|
| CC#CC(C)(C)NC=N | 0.00 |
| C#C/C(=C\N)C(C)(C)N | 0.07 ± 0.03 |
| C=C=C(C=N)C(C)(C)N | 0.09 ± 0.03 |
| C=C(C)NC(N)C#CC | 0.47 ± 0.03 |
| C=C=C1C(N)NC1(C)C | 0.57 ± 0.03 |

| isomer | energy |
|---|---|
| CC1(C)SC12CCOC2 | 0.00 |
| C=CC1(CO)SC1(C)C | 0.38 ± 0.03 |
| C=CC(C)(CO)C(C)=S | 0.50 ± 0.03 |
| C=C(C)S/C(=C\C)CO | 0.50 ± 0.03 |
| C=CC(S)(CO)C(=C)C | 0.73 ± 0.03 |

| isomer | energy |
|---|---|
| N[Si@H]1C(=S)NC(=C=S)[C@@H]1Br | 0.00 |
| N[Si@H]1C(S)=NC(=C=S)[C@@H]1Br | 0.25 ± 0.03 |
| [NH2+]=[Si]=C(S)[N-]/C(C=S)=C/Br | 1.31 ± 0.03 |
| N[Si@@H]1C(Br)=C(C#[S+])[N-][C@H]1S | 2.34 ± 0.10 |
| N[Si@@H]1[C@@H](Br)C2=N[C@]1(S)C2=S | 2.76 ± 0.04 |

| isomer | energy |
|---|---|
| C/C(CS)=N/N | 0.00 |
| CC1(NN)CS1 | 0.26 ± 0.02 |
| C=C(CS)NN | 0.49 ± 0.02 |
| C/C(CS)=[NH+]/[NH-] | 0.87 ± 0.02 |

| isomer | energy |
|---|---|
| CC1CCSCO1 | 0.00 |
| C[C@H]1OCS[C@H]1C | 0.04 ± 0.02 |
| C=CC(C)OCS | 0.90 ± 0.02 |

| isomer | energy |
|---|---|
| C/C=C\C=C1CCC1 | 0.00 |
| C=C/C=C/C1CCC1 | 0.02 ± 0.01 |
| CC/C=C/C1=CCC1 | 0.05 ± 0.01 |
| C=C/C=C\C1CCC1 | 0.07 ± 0.01 |
| C/C=C\C#CCCC | 0.19 ± 0.01 |
| CC1C=CC12CCC2 | 0.46 ± 0.02 |
| C(=C1CCC1)C1CC1 | 0.50 ± 0.01 |
| CC/C=C/[C@@]12C[C@@H]1C2 | 0.86 ± 0.01 |

| isomer | energy |
|---|---|
| CN(C[SiH2]O)N=O | 0.00 |
| CN(C[SiH3])[N+](=O)[O-] | 2.89 ± 0.02 |
| CO/[N+]([O-])=N/C[SiH3] | 3.42 ± 0.02 |
| C/N=[N+](\[O-])OC[SiH3] | 3.47 ± 0.02 |

| isomer | energy |
|---|---|
| CCC(C)(O)C(C)=C=S | 0.00 |
| CC[C@]1(C)O[C@H](C)C1=S | 0.01 ± 0.03 |
| CCC(O)=C=C(C)SC | 0.36 ± 0.03 |
| CC[C@]1(C)O[C@]12S[C@@H]2C | 0.41 ± 0.03 |
| C=C=C(S)C(C)(O)CC | 0.49 ± 0.03 |
| CCC(C)(O)C1=C(C)S1 | 0.88 ± 0.03 |
| CC/C(O)=C1/[C-](C)[S+]1C | 2.57 ± 0.03 |

| isomer | energy |
|---|---|
| FC(F)(F)C[S-] | 0.00 |
| FCC(F)(F)[S-] | 0.07 ± 0.02 |
| FC(F)(F)[CH-]S | 1.32 ± 0.02 |